Loss of hydrogen bromide: 12 computed examples (gas phase, electronic energies; products apart; closed-shell steps only; machine-learned potential)

(barrier, reaction energy; kcal/mol)
O=C1CSC(Br)C1>>Br.O=C1C=CSC1  38 ± 1  12 ± 1
CN[C@H](C)C[C@@](O)(F)Br>>Br.CNC(C)CC(=O)F  36 ± 1  6 ± 1
CN/C(Br)=N/C(O)F>>Br.CN=C=NC(O)F  32 ± 1  23 ± 1
CN[C@H](C)C[C@@](O)(F)Br>>Br.CNC(C)/C=C(\O)F  45 ± 1  29 ± 1
C/C=N/P(C)Br>>Br.C=P/N=C/C  54 ± 1  46 ± 1
CCC(C)(Br)C(=N)OC>>Br.C/C=C(\C)C(=N)OC  52 ± 1  19 ± 1
CC1(Br)CCSC1=S>>Br.CC1=CCSC1=S  49 ± 2  13 ± 1
C[C@H]1C[C@@H](Br)P(Cl)C1=S>>Br.CC1C=CP(Cl)C1=S  53 ± 1  18 ± 1
C=C1C(=O)CCC1Br>>Br.C=C1C=CCC1=O  51 ± 2  16 ± 1
CCC(C)(Br)C(=N)OC>>Br.C=C(CC)C(=N)OC  52 ± 1  21 ± 1
CCC/C=C(/C)Br>>Br.C=C=CCCC  63 ± 1  34 ± 1
O=CC(CBr)C1(Cl)OCO1>>Br.C=C(C=O)C1(Cl)OCO1  57 ± 1  19 ± 1